Easiest reactions found, calculated (electronic energies, gas phase; products apart; closed-shell steps only; machine-learned potential, ±0.7 kcal/mol)

C=C(C(=C=CN)NC)C(C)N

| product | barrier (kcal/mol) | reaction energy (kcal/mol) |
|---|---|---|
| CNC1=C(C(C)N)C[NH2+]C=[C-]1 | 60.8 | +37.1 |

CC1=CC(=C=O)CON1

| product | barrier (kcal/mol) | reaction energy (kcal/mol) |
|---|---|---|
| C=O.CC(=N)C=C=C=O | 28.0 | +8.7 |
| CC1=NOCC(C=O)=C1 | 65.1 | -13.2 |
| CC1=CC([C-]=O)=CO[NH2+]1 | 72.6 | +70.9 |